Isomers, calculated energies in kJ/mol (electronic energies, gas phase; best shapes found; from a machine-learned potential, ±3 kJ/mol)

isomer,energy
O=C1CCC2CP12,0
C#CCCC(=O)P,163
C#CCCC(O)=P,189
C#CC/C=C(/O)P,213
C=C=COC(=C)P,260

---

isomer,energy
COCCP(=O)(OC)OC,0
COP1(OC)(OC)CCO1,107
COP1(O)(OC)CCOC1,149
COCC=P(O)(OC)OC,157
C=P(OC)(OC)OCOC,198
COCCP1(O)(OC)CO1,207